Loss of water: 10 computed examples (electronic energies, gas phase; products apart; closed-shell steps only; from a machine-learned potential)

(reaction energy, barrier; kJ/mol)
OB(O)C(O)Cl → O.OB1OC1Cl: 195 ± 2, 279 ± 2
BOC[C@H](O)[C@@H](C)CC → BOC/C=C(/C)CC.O: 56 ± 3, 308 ± 3
N#CC1(O)CC=CS1 → N#Cc1cccs1.O: -47 ± 2, 253 ± 2
OC1=C=CCCC1 → C1=C=CCCC=1.O: 181 ± 1, 337 ± 1
NCC1(O)CCCO1 → NCC1=CCCO1.O: 93 ± 2, 284 ± 2
CC1=CCCN(C)C1(O)CF → CC1=CCCN(C)/C1=C\F.O: 56 ± 3, 217 ± 3
OCC(O)Cl → O.O/C=C/Cl: 72 ± 2, 348 ± 1
C[C@](O)(Cl)[C@@](O)(F)[SiH3] → C=C(Cl)C(O)(F)[SiH3].O: 99 ± 2, 327 ± 2
CC1=C[C@H]2[C@H](C)[C@@]2(O)N1 → C/C=C1\C=CC(C)=N1.O: -33 ± 3, 282 ± 3
CC(C)C(O)(O)PCN → CC(C)C(=O)PCN.O: 34 ± 3, 168 ± 3